Loss of ethylene, calculated barrier (electronic energies, gas phase; closed-shell steps only)

(barrier; kcal/mol)
CC#CN(CC)CCC(C)C | C=C.CC=C=NCCC(C)C | 52.3 ± 0.8
C#CC(O)(CC)SN | C=C.C=C=C(O)SN | 59.8 ± 0.6
CCN(C)/C(F)=C/CF | C/N=C(\F)CCF.C=C | 52.5 ± 0.7
C=CC(CC)ON | C/C=C\ON.C=C | 60.9 ± 0.5
CCN(C)C(=O)[SiH2]SC | C=C.CNC(=O)[SiH2]SC | 90.7 ± 0.6
CCCC(OO)=C(C)C | C=C.C=C(OO)C(C)C | 62.0 ± 0.4